Calculated reactions, lowest barriers found (electronic energies, gas phase; reactants and products apart; closed-shell steps only)

# C[C@@H](F)[C@H](C)SN(C)N

| product | reaction energy (kcal/mol) | barrier (kcal/mol) |
|---|---|---|
| C=CC(C)F.CN(N)S | 28 ± 1 | 59 ± 1 |
| C/C=C(/C)F.CN(N)S | 24 ± 1 | 61 ± 1 |
| C=CC(C)SN(C)N.F | 17 ± 1 | 62 ± 1 |

# C#CC(P)(CC)CS

| product | reaction energy (kcal/mol) | barrier (kcal/mol) |
|---|---|---|
| C=C=C(P)CC.C=S | 23 ± 1 | 41 ± 1 |
| CCC1=C(P)CSC1 | -36 ± 1 | 55 ± 1 |
| C=C1SCC1(P)CC | -20 ± 1 | 67 ± 1 |
| PC1=C(CS)CCC1 | -35 ± 1 | 76 ± 1 |
| C#CC(P)CC.C=S | 26 ± 1 | 80 ± 1 |
| C#CC(=P)CC.CS | 18 ± 1 | 85 ± 1 |

# C=CCC#COC

| product | reaction energy (kcal/mol) | barrier (kcal/mol) |
|---|---|---|
| CO[C][C@@]12C[C@@H]1C2 | 42 ± 1 | 60 ± 1 |
| C=C/C=C\[C]OC | 12 ± 1 | 62 ± 1 |
| COC1=CC=CC1 | -46 ± 1 | 63 ± 1 |
| C#C.C=C=COC | 31 ± 1 | 68 ± 1 |

# CC/C=C(\O)C(O)F

| product | reaction energy (kcal/mol) | barrier (kcal/mol) |
|---|---|---|
| CC/C=C(\O)C=O.F | 3 ± 1 | 39 ± 1 |
| C/C=C\C(=O)C(O)F.[H][H] | 25 ± 1 | 65 ± 1 |
| C.C=CC(=O)C(O)F | 11 ± 1 | 66 ± 1 |
| CCC(O)/C(O)=C/F | 9 ± 1 | 77 ± 1 |

# C=C1S[C@]2(N)C[C@H]1[C@@H]2O

| product | reaction energy (kcal/mol) | barrier (kcal/mol) |
|---|---|---|
| CC1=CCC(N)(C=O)S1 | -17 ± 1 | 37 ± 1 |
| C=C1CCC(N)(C=O)S1 | -14 ± 1 | 80 ± 1 |
| C=C1SC(=N)CC1CO | -13 ± 1 | 88 ± 1 |

# CCC(=O)C#[PH2].ClCC1=NNC1

| product | reaction energy (kcal/mol) | barrier (kcal/mol) |
|---|---|---|
| CC/C([O-])=C(\P)[NH+]1CC(CCl)=N1 | -52 ± 1 | -5 ± 1 |

# C[C@H](C=O)[C@@H]1SCCC1=O

| product | reaction energy (kcal/mol) | barrier (kcal/mol) |
|---|---|---|
| C[C@@H]1[C@@H](O)OC2=CCS[C@H]21 | 9 ± 1 | 47 ± 1 |
| CC(C=O)C1[SH+]CC=C1[O-] | 57 ± 1 | 63 ± 1 |
| C/C(=C/O)C1SCCC1=O | 9 ± 1 | 73 ± 1 |
| CC(C=O)C1=C(O)CCS1 | 9 ± 1 | 75 ± 1 |
| C[C@H](C=O)[C@@H]1SCC=C1O | 11 ± 1 | 76 ± 1 |
| CC(C=O)CSCC=C=O | 25 ± 1 | 89 ± 1 |

# C[C@]1(C=S)O[C@@H]1[SiH3]

| product | reaction energy (kcal/mol) | barrier (kcal/mol) |
|---|---|---|
| CC(=C\[S-])/[O+]=C\[SiH3] | 25 ± 2 | 34 ± 1 |
| C/C(C=S)=C\O[SiH3] | -43 ± 1 | 45 ± 2 |
| C=C(C=S)C(O)[SiH3] | -10 ± 1 | 62 ± 1 |
| CC(O)(C=[SiH2])C=S | 3 ± 1 | 64 ± 1 |
| CC(=C=S)C(O)[SiH3] | -6 ± 1 | 68 ± 1 |

# CCC(C)(N)S.O=CN=O

| product | reaction energy (kcal/mol) | barrier (kcal/mol) |
|---|---|---|
| CC[C@](C)(S)N[C@@H](O)N=O | -17 ± 2 | 25 ± 2 |
| CC[C@](C)(S)N[C@H](O)N=O | -18 ± 2 | 26 ± 2 |
| C=CC(C)(N)S.O=CNO | -18 ± 2 | 36 ± 2 |

# NC1CC(=O)N(O)P1O

| product | reaction energy (kcal/mol) | barrier (kcal/mol) |
|---|---|---|
| C=C(O)N(O)P(O)C=N | 45 ± 1 | 63 ± 1 |
| NC1CC(=O)N=P1(O)O | -52 ± 1 | 66 ± 2 |
| NC1C=C(O)N(O)P1O | 22 ± 1 | 75 ± 1 |
| N/C(CC(=O)NO)=P\O | 21 ± 1 | 81 ± 1 |
| CC(=O)N(O)P(O)C=N | 17 ± 1 | 103 ± 1 |

# CCOCOCCO

| product | reaction energy (kcal/mol) | barrier (kcal/mol) |
|---|---|---|
| C=COCOCC.O | 12 ± 1 | 77 ± 1 |
| C=CO.CCOCO | 10 ± 1 | 78 ± 1 |
| CCOCOCC=O.[H][H] | 28 ± 1 | 98 ± 1 |
| CCOCOC(C)O | -12 ± 1 | 99 ± 1 |

# CCN(C)C(C)CCS

| product | reaction energy (kcal/mol) | barrier (kcal/mol) |
|---|---|---|
| C=C.CNC(C)CCS | 20 ± 1 | 67 ± 1 |
| C/C=C/CS.CCNC | 17 ± 1 | 68 ± 1 |
| C.CCN(C)/C=C/CS | 14 ± 1 | 99 ± 2 |